Computed reactions, easiest found (electronic energies, gas phase; from a machine-learned potential)

Start: C1=CC2CC1=CN2

| product | barrier (kJ/mol) | reaction energy (kJ/mol) | kind |
|---|---|---|---|
| N=CC1=CC=CC1 | 42 ± 2 | -297 ± 2 | ring opening |
| C1=NC2CC=C1C2 | 206 ± 3 | -28 ± 2 | [1,5] hydrogen shift |
| C1=C2[C@@H]3C[C@H]1N[C@H]23 | 280 ± 2 | 98 ± 9 |  |